[2,3] sigmatropic shift, calculated (electronic energies, gas phase; closed-shell steps only; ±0.6 kcal/mol)

reaction energy in kcal/mol
O=[N+]([O-])N1C=CNC=C1 | O=NOC1C=NC=CN1 | -18
CS(=O)N1C=CNC=C1 | CSOC1C=NC=CN1 | -8
COC(C)C(=S)CON | C=C(S[NH2+][O-])C(C)OC | 19
C=C1C(=O)C1(F)NC | CN/C(F)=C1\[C]OC1 | 19